Isomers by computed energy, kcal/mol (gas phase, electronic energies; best shapes found; ±0.6 kcal/mol)

C/N=C1\OCCC1Cl < CNC1=C(Cl)CCO1 < CN=C=C(Cl)CCO
0.0, 11.1, 30.8

CC(=N)/C(P)=C(/C)CO < CC1=C(P)C(C)CON1 < C[C@H]1CON[C@@H](C)C1=P
0.0, 24.3, 29.1